Loss of water: 6 computed examples (gas phase, no zero-point energy; products apart; closed-shell steps only; from a machine-learned potential)

(barrier, reaction energy; kcal/mol)
CCC(O)(O)CCCO>>CC/C(O)=C/CCO.O  66.5 ± 0.4  +14.8 ± 0.4
C=C(C)C(O)(O)CC(N)=O>>C=C(C)/C(O)=C/C(N)=O.O  71.7 ± 0.7  +6.6 ± 0.7
OB(O)CC(O)O>>O.O=CCB(O)O  44.3 ± 0.5  +9.6 ± 0.5
OC(O)Cc1cccs1>>O.O=CCc1cccs1  46.9 ± 0.6  +12.7 ± 0.6
C=C(C)CC(O)(O)C1CO1>>C=C(C)C/C(O)=C1/CO1.O  79.0 ± 0.4  +31.2 ± 0.4
CC#CCC(O)(O)[SiH3]>>CC#CCC(=O)[SiH3].O  45.0 ± 0.6  +11.2 ± 0.6